Calculated reactions, lowest barriers found (electronic energies, gas phase; closed-shell steps only; ±0.8 kcal/mol)

**CS[C@@]12CN[C@@](C)(C[C@@H]1C)N2**

| product | barrier (kcal/mol) | reaction energy (kcal/mol) |
|---|---|---|
| CS[C@]1(CN)N=C(C)C[C@@H]1C | 57.5 | -2.2 |
| CS[C@@]1(N)CN=C(C)C[C@@H]1C | 64.4 | -2.1 |
| CS[C@@]1(N)CNC(C)=C[C@@H]1C | 66.2 | 3.0 |
| C=CCC1(C)NC[C-](SC)[NH2+]1 | 81.8 | 68.7 |
| C=C1NCC(SC)(C(C)C)N1 | 106.3 | 7.0 |